Isomers, calculated energies in kJ/mol (electronic energies, gas phase; best shapes found)

isomer,energy
C=CCCC#CBC,0
C=C=C(BC)CC=C,20 ± 2
C#C[C@]1(BC)C[C@@H]1C,40 ± 2

isomer,energy
N[C@H]1OCO[C@@H]1CCF,0
N=COCOCCCF,36 ± 3
N=CC(CCF)OCO,46 ± 3
N/C=C(\CCF)OCO,54 ± 3
NC(/C=C/CF)OCO,55 ± 3
[NH3+]C1OCO[C-]1CCF,297 ± 3

isomer,energy
NC([SiH3])C1=CC=CCC1,0
NC([SiH3])C1=CCCC=C1,5 ± 3
N[C@H]([SiH3])C1=C[C@@H]2C[C@@H]2C1,52 ± 3
N[C@H]1[SiH2][C@@]12C=CCCC2,53 ± 3
N[C@H]1[SiH2][C@]12C=CCCC2,54 ± 3
N[C@H]([SiH3])[C@@]12C=CC[C@@H]1C2,60 ± 3

isomer,energy
N=C1C(=S)CC1Br,0
N=C=C1SCC1Br,36 ± 2
N=C=C1CC(Br)S1,40 ± 2
N=C1S[C@]12C[C@@H]2Br,74 ± 2

isomer,energy
C=C=[NH+]C=O,0
C=[O+]CC#N,69 ± 2
C/[O+]=C/C#N,78 ± 2
[C]1C[O+]=CN1,82 ± 2

isomer,energy
O=C(Cl)NCO,0
NCOC(=O)Cl,16 ± 2
OC1(Cl)NCO1,134 ± 2

isomer,energy
C[C@H]1C[C@H](Br)[C@H](C=S)C1=O,0
CC1=C2OCS[C@H]2[C@@H](Br)C1,29 ± 3
C[C@H]1C[C@H](Br)C=C1OC=S,41 ± 3
C[C@H]1CC=C[C@@]1(Br)OC=S,50 ± 3

isomer,energy
O=C(O)[C@H]1[C@H]2CC[C@@H]1C(=O)C2,0
O=C(O)CC1CC=CC(=O)C1,18 ± 2
O=C1C[C@H]2CC[C@@H](O1)C(=O)C2,49 ± 2
O[C@]12C[C@H]3CC(=C[C@H](C3)O1)O2,270 ± 2

isomer,energy
C[C@]1(C(=O)S)S[C@]12C=NC[C@H]2O,0
C[C@]1(C(=O)S)S[C@]23O[C@H]2NC[C@@H]31,91 ± 4
C[C@]1(C(=O)S)S[C@@]23O[C@@H]2CN[C@H]31,100 ± 4
CC1=C(S)O[C@@H]2NC[C@H]3O[C@]32S1,110 ± 4

isomer,energy
C=C(C)C(=C)C(C)CO,0
C=C(C)[C@]1(C)OC[C@@H]1C,27 ± 2
CC1=C(C(C)CO)CC1,29 ± 2